Computed reactant, transition state and product (gas phase, no zero-point energy; from a machine-learned potential, ±0.6 kcal/mol)

CSC(C)(C)C(N)O → CSC(C)(C)C=O.N (loss of ammonia)

Reactant (Å):
C -0.91 -0.01 -2.40
S -1.55 -0.16 -0.71
C -0.05 -0.40 0.31
C -0.58 -0.96 1.63
C 0.92 -1.38 -0.31
C 0.66 0.94 0.60
N -0.15 2.00 1.14
O 1.24 1.39 -0.61
H -0.50 -0.96 -2.75
H -1.77 0.25 -3.01
H -0.16 0.77 -2.46
H -1.36 -0.34 2.06
H 0.24 -1.04 2.36
H -0.99 -1.96 1.48
H 0.43 -2.34 -0.49
H 1.32 -1.01 -1.25
H 1.76 -1.55 0.37
H 1.45 0.72 1.33
H -0.29 1.89 2.13
H -1.06 2.00 0.68
H 1.39 2.33 -0.47

Transition state (Å), 38.3 kcal/mol above it:
C -0.79 0.06 -2.40
S -1.50 -0.19 -0.76
C -0.03 -0.47 0.30
C -0.59 -0.98 1.62
C 0.91 -1.50 -0.31
C 0.77 0.82 0.53
N -0.14 2.00 0.92
O 1.34 1.41 -0.55
H -0.45 -0.88 -2.82
H -1.61 0.44 -3.02
H 0.02 0.78 -2.35
H -1.33 -0.29 2.05
H 0.22 -1.10 2.35
H -1.08 -1.94 1.49
H 0.39 -2.43 -0.50
H 1.35 -1.12 -1.23
H 1.73 -1.69 0.39
H 1.45 0.65 1.38
H -0.03 2.38 1.85
H -1.11 1.83 0.67
H 0.52 2.39 0.00

Product (Å), at 5.4 kcal/mol:
C -0.61 -0.01 -2.42
S -1.16 -0.17 -0.71
C 0.37 -0.71 0.14
C -0.02 -0.94 1.59
C 0.99 -1.93 -0.50
C 1.26 0.51 0.04
N -1.18 2.63 1.64
O 2.17 0.62 -0.75
H -0.45 -0.98 -2.87
H -1.40 0.51 -2.95
H 0.31 0.58 -2.47
H -0.43 -0.04 2.04
H 0.85 -1.25 2.16
H -0.77 -1.74 1.65
H 0.27 -2.75 -0.52
H 1.33 -1.72 -1.52
H 1.86 -2.24 0.07
H 0.97 1.34 0.71
H -2.01 2.85 2.17
H -1.48 2.12 0.82
H -0.81 3.51 1.31

Bond lengths, start to saddle to product (Å; atoms in order): C6–N7 1.44, 1.54, 3.60; O8–H21 0.96, 1.39, 4.63; N7–H21 2.25, 1.19, 1.01